Retro-[2+2] cycloaddition, calculated (gas phase, no zero-point energy; products apart; closed-shell steps only)

reaction energy, barrier in kcal/mol
C/C(C#CS)=N\N1BOO1>>B=O.C/C(C#CS)=N\N=O  -41.3 ± 0.7  13.6 ± 2.1
CCN1OC(C)C1=C=O>>CC=O.CCN=C=C=O  -13.5 ± 0.6  27.5 ± 2.1
CN[C@@]1(C)OC[C@H]1C>>C/C=C(/C)NC.C=O  15.8 ± 0.6  33.9 ± 0.6
C[C@@H]1[C@H](N)N2OC[C@@]12O>>C=O.C[C@H]1C(O)=N[C@H]1N  -30.8 ± 0.6  36.4 ± 2.1
COC[C@@H]1OC[C@@]1(N)S>>C=O.COC/C=C(\N)S  7.8 ± 0.7  66.7 ± 0.6
COC1=CC(C)O1>>C#COC.CC=O  31.6 ± 0.3  69.9 ± 0.3